Computed reactions and their energies (gas phase, electronic energies; reactants and products apart; from a machine-learned potential, ±0.6 kcal/mol)

{"reactant": "COC(=O)OCC=O.Oc1ccccc1", "reactions_kcal_mol": [{"product": "CO[C@@](O)(OCC=O)[C@@H]1C=CC=CC1=O", "reaction_energy": 20.3, "type": "addition"}]}

{"reactant": "C=CC(OC=N)C(C)C", "reactions_kcal_mol": [{"product": "CC(C)/C=C/CNC=O", "reaction_energy": -15.2, "type": "[3,3] sigmatropic shift"}, {"product": "C/C=C(\\OC=N)C(C)C", "reaction_energy": -1.9}, {"product": "C=C=CC(C)C.NC=O", "reaction_energy": 14.5}, {"product": "CC(C)[C@@H]1OC=N[C@H]1C", "reaction_energy": -18.7}, {"product": "CC(C)[C@@H]1OC(=N)[C@@H]1C", "reaction_energy": -7.7}]}